Calculated relative energies of isomers, kcal/mol (gas phase, no zero-point energy; best shapes found; from a machine-learned potential)

isomer,energy
COC(=O)C(S)C=C=O,0
COC(O)C(=S)C=C=O,12 ± 1
COC(O)C(S)=C=C=O,34 ± 1
COC1OC(O)=C=C1S,54 ± 1

isomer,energy
O=c1[nH]c(Br)no1,0
Oc1nc(Br)no1,7 ± 1
O=C=N/C(Br)=N\O,18 ± 1
O=C=NC(Br)N=O,34 ± 1
O=C/N=C(/Br)N=O,54 ± 1

isomer,energy
O=C1[C@H](F)OB[C@@H]2O[C@H]12,0
C=COBOC(F)=C=O,2 ± 1
O=C[C@]1(F)OB[C@@H]2O[C@@H]21,4 ± 1
O=C[C@]1(F)OB1[C@@H]1CO1,32 ± 1
O=C=C(F)OBC1CO1,46 ± 1

isomer,energy
NC1CCC(=O)N1,0
N=CCCC(N)=O,9 ± 1
NC1CCC(O)=N1,11 ± 1
N=C1CCC(N)O1,15 ± 1
N=CCCC(=N)O,20 ± 1

isomer,energy
CC1=C=C(C)C(C)C1=O,0
CC#C/C(C)=C1/OC1C,6 ± 1
CC#CC1(C)C(C)=C1O,20 ± 1

isomer,energy
CC=C=C1NN=CS1,0
CC=C=C1[N-][NH+]=CS1,20 ± 1
CC=C=C1NN[C]S1,32 ± 1
CC=C=C=[NH+]/N=C\[S-],32 ± 1

isomer,energy
C[C@H]1ONC(=O)[C@]2(S)S[C@]12N,0
C[C@H]1ONC(=O)C(=S)[C@]1(N)S,3 ± 1
C[C@H]1O[NH+]=C(O)[C@]2([S-])S[C@]12N,12 ± 1

isomer,energy
C=COC(=S)C(=O)N=O,0
C=COC(=C=O)SN=O,8 ± 2
O=CCOC#CSN=O,27 ± 2

isomer,energy
C=CCNC(C(=O)O)C(F)F,0
[O-]C1(O)CC2C[NH+]2C1C(F)F,43 ± 1
C=CC[NH2+]C(C(=O)O)[C-](F)F,62 ± 1

isomer,energy
NC([SiH3])C(=O)O,0
NC([SiH3])=C(O)O,17 ± 1
[O-]/C(O)=C\[NH2+][SiH3],25 ± 1
OC1(O)NC1[SiH3],35 ± 1
[NH3+]C([SiH2-])C(=O)O,42 ± 1